Calculated reactions, lowest barriers found (electronic energies, gas phase; products apart, ions in contact; closed-shell steps only)

Reactions of FCc1cc(CF)[nH]n1

| product | barrier (kcal/mol) | reaction energy (kcal/mol) | kind |
|---|---|---|---|
| FCC1=CC(CF)N=N1 | 55.4 ± 0.6 | 26.8 ± 0.6 | [1,5] hydrogen shift |
| F/C=C1\C=C(CF)NN1 | 83.5 ± 0.7 | 34.3 ± 0.6 | [1,3] hydrogen shift |
| F/C=C1/C=C(CF)[N-][NH2+]1 | 104.3 ± 0.6 | 58.1 ± 0.6 | [1,3] hydrogen shift |
| F/C=C1/C=C(CF)NN1 | 105.6 ± 0.7 | 32.5 ± 0.6 | [1,5] hydrogen shift |

Reactions of COCOC(=[NH2+])C1CO1

| product | barrier (kcal/mol) | reaction energy (kcal/mol) | kind |
|---|---|---|---|
| C=[O+]C.NC(=O)C1CO1 | 18.8 ± 0.6 | 16.4 ± 0.6 | dissociation |
| COCOC(=[NH2+])CC=O | 60.4 ± 2.1 | -24.1 ± 0.6 |  |
| C=O.C=O.[NH2+]=CC1CO1 | 61.5 ± 0.6 | 30.5 ± 0.6 |  |
| COC[OH+]C(=N)C1CO1 | 62.3 ± 0.6 | 40.0 ± 0.6 | [1,3] hydrogen shift |
| C=O.COC(=[NH2+])C1CO1 | 69.6 ± 0.7 | 9.3 ± 0.6 | loss of formaldehyde |
| C=O.C[NH2+]C(=O)C1CO1 | 80.0 ± 0.6 | 13.4 ± 0.7 | loss of formaldehyde |

Reactions of C=C(S)COC=O

| product | barrier (kcal/mol) | reaction energy (kcal/mol) | kind |
|---|---|---|---|
| C=C1COC(O)S1 | 40.8 ± 0.5 | 4.4 ± 0.5 |  |
| OC1CC(=S)CO1 | 45.4 ± 0.5 | 0.1 ± 0.5 |  |
| C=C(CO)SC=O | 49.8 ± 0.5 | 6.6 ± 0.5 |  |
| CC(=S)COC=O | 57.0 ± 0.5 | -3.7 ± 0.5 | [1,3] hydrogen shift |
| S=C1COCOC1 | 64.2 ± 0.5 | 15.0 ± 0.5 |  |
| OC1CC(S)=CO1 | 69.2 ± 0.5 | 1.5 ± 0.5 |  |
| C=C(S)CO.[C-]#[O+] | 69.8 ± 0.5 | 10.9 ± 0.5 | loss of carbon monoxide |
| O=C1CC(S)CO1 | 77.0 ± 2.1 | -19.5 ± 0.5 |  |
| C=C(C)S.O=C=O | 78.4 ± 0.5 | -21.3 ± 0.5 | loss of carbon dioxide |

Reactions of C/C=C\C=C=N[SiH](O)NC

| product | barrier (kcal/mol) | reaction energy (kcal/mol) | kind |
|---|---|---|---|
| C=C/C=C\C=N\[SiH](O)NC | 34.7 ± 0.7 | -0.6 ± 0.7 | [1,5] hydrogen shift |
| C=C/C=C\C=N/[SiH](O)NC | 37.2 ± 0.7 | 1.1 ± 0.7 | [1,5] hydrogen shift |
| CN[Si@H](O)/N=C1\C=C[C@H]1C | 40.6 ± 0.7 | 5.1 ± 0.7 | ring closure (ring of 4) |
| CN[SiH](O)/N=C1/C=CCC1 | 70.5 ± 0.7 | -20.6 ± 0.7 |  |

Reactions of CCc1cc(P(C)C)[nH]n1

| product | barrier (kcal/mol) | reaction energy (kcal/mol) | kind |
|---|---|---|---|
| CCc1cc(P(C)C)n[nH]1 | 51.7 ± 0.7 | 1.6 ± 0.7 | [1,5] hydrogen shift |
| CCC1=CC(P(C)C)N=N1 | 54.3 ± 0.7 | 26.0 ± 0.7 | [1,5] hydrogen shift |
| C=PC.CCc1cc[nH]n1 | 93.1 ± 0.7 | 33.0 ± 0.7 |  |

Reactions of C[C@H]1C(=S)[C@@]1(P)[C@@H](O)Cl

| product | barrier (kcal/mol) | reaction energy (kcal/mol) | kind |
|---|---|---|---|
| C[C@H]1C(=S)[C@@]1(P)C=O.Cl | 29.8 ± 0.6 | 11.8 ± 0.6 | loss of hydrogen chloride |
| C[C@@H](C=S)C(=P)[C@@H](O)Cl | 37.5 ± 0.7 | -11.6 ± 0.6 |  |
| C[C@@H]1[C@]2(P)[C@H](Cl)O[C@]12S | 48.1 ± 0.7 | 5.6 ± 0.6 |  |
| C/C(C=S)=C(/P)C(O)Cl | 64.0 ± 0.6 | -13.8 ± 0.6 |  |